Lowest calculated barriers found (gas phase, no zero-point energy; relative to separate molecules; from a machine-learned potential, ±0.5 kcal/mol)

Reactions of CO.NC=C=O

| product | barrier (kcal/mol) | reaction energy (kcal/mol) | kind |
|---|---|---|---|
| CO/C(O)=C/N | 26 | -22 | addition |
| COC(=O)CN | 32 | -47 | addition |
| NC(C=O)CO | 43 | -34 | addition |


Reactions of O=C=Cc1ccc(F)cc1.c1ccoc1

| product | barrier (kcal/mol) | reaction energy (kcal/mol) | kind |
|---|---|---|---|
| O=C=C[C@@]12C=C[C@@](F)(C=C1)[C@H]1OC=C[C@H]12 | 40 | 17 | [4+2] cycloaddition |
| O=C=CC1=C[C@H]2C(F)=C[C@@H]1[C@H]1C=CO[C@H]12 | 41 | 13 | [4+2] cycloaddition |
| O=C=Cc1ccc(F)cc1C1C=CCO1 | 56 | -4 | addition |
| O=C=CC1=CCC(F)=CC1c1ccco1 | 58 | 5 | addition |


Reactions of C#CC=C=O.O=CO

| product | barrier (kcal/mol) | reaction energy (kcal/mol) | kind |
|---|---|---|---|
| C#CCC(=O)OC=O | 15 | -21 | addition |
| O=C1C=C=CC(O)O1 | 31 | 2 | [4+2] cycloaddition |
| C=C=CC(=O)OC=O | 37 | -29 | addition |
| O=CC=C=CC(=O)O | 46 | -31 |  |
| C=C=CC(=O)C(=O)O | 55 | -27 | addition |